Calculated reactions (gas phase, electronic energies; ±3 kJ/mol)

product, barrier (kJ/mol)

Cc1ccc(C[S-])cc1
Cc1ccc([CH-]S)cc1	210
[CH2-]Sc1ccc(C)cc1	263
C=C1C=CC(C)([S-])C=C1	305
CC1=C/C=[C-]/CS/C=C\1	469